Computed reactant, transition state and product (gas phase, no zero-point energy; ±3 kJ/mol)

Cc1ccc(CN=C=S)cc1 → C=C1C=CC(C)=CC1SC#N ([3,3] sigmatropic shift)

Reactant (Å):
C 1.5 -2.0 -0.9
N 2.7 -1.3 -1.4
C 3.2 -0.2 -1.5
S 4.0 1.2 -1.6
C 0.5 -1.0 -0.3
C -0.6 -0.6 -1.1
C -1.5 0.3 -0.5
C -1.3 0.8 0.7
C -2.3 1.8 1.3
C -0.2 0.5 1.4
C 0.7 -0.4 0.9
H 1.1 -2.5 -1.8
H 1.8 -2.7 -0.2
H -0.8 -1.0 -2.0
H -2.4 0.6 -1.1
H -3.3 1.4 1.4
H -2.0 2.1 2.3
H -2.4 2.7 0.7
H 0.0 0.9 2.4
H 1.6 -0.7 1.5

Transition state (Å), 158 kJ/mol above it:
C 1.0 -2.4 -0.6
N 2.9 -1.6 -1.9
C 2.9 -0.5 -1.4
S 2.6 0.8 -0.5
C 0.4 -1.2 -0.3
C -0.8 -0.8 -1.0
C -1.4 0.4 -0.6
C -1.0 1.1 0.6
C -1.9 2.2 1.1
C 0.1 0.7 1.3
C 0.9 -0.4 0.8
H 0.7 -3.0 -1.5
H 1.8 -2.8 -0.0
H -1.1 -1.3 -1.9
H -2.3 0.7 -1.1
H -2.9 1.9 1.2
H -1.5 2.6 2.0
H -1.8 3.0 0.3
H 0.4 1.2 2.2
H 1.7 -0.8 1.4

Product (Å), at +125 kJ/mol:
C 0.7 -2.5 -0.7
N 3.9 -1.5 -1.4
C 3.2 -0.6 -1.1
S 2.3 0.7 -0.5
C 0.3 -1.2 -0.4
C -0.9 -0.7 -1.1
C -1.5 0.5 -0.6
C -1.0 1.1 0.6
C -1.8 2.2 1.2
C 0.2 0.7 1.1
C 1.0 -0.3 0.5
H 0.2 -3.1 -1.4
H 1.5 -2.9 -0.2
H -1.3 -1.2 -1.9
H -2.4 0.9 -1.1
H -2.8 1.8 1.4
H -1.4 2.6 2.1
H -1.9 3.0 0.5
H 0.6 1.2 2.0
H 1.6 -0.9 1.2

Bond lengths, start to saddle to product (Å; atoms in order): C1-N2 1.44, 2.45, 3.43; S4-C11 4.41, 2.42, 1.88